Calculated relative energies of isomers, kJ/mol (gas phase, electronic energies; best shapes found; ±3 kJ/mol)

isomer,energy
CC(=O)N(C)C#CC=N,0
Cc1oc(C=N)[c-][n+]1C,56
C=C(O)N(C)C#CC=N,101

---

isomer,energy
CC1(C)CCCSC1(C)C,0
C=C(C)CCCSC(C)C,82
CC(C)C(C)(C)CCC=S,87
C=C(C)C(C)(C)CCCS,87
C=CCC(C)(C)C(C)(C)S,95

---

isomer,energy
C=N/C(=C\C)C(O)C=O,0
C=N/C(=C/C)C(O)C=O,2
CC1CN=C1/C(O)=C\O,8
C[C@H]1CN=C1[C@H](O)C=O,8

---

isomer,energy
O=C1CCC(=O)C(=O)C1,0
C=C1CC=C(O)C(=O)O1,12
C=C1CCC(=O)C(=O)O1,23
C=C1COC(=C)C(=O)O1,83
C=C=CCC(=O)C(=O)O,101
C=CC(=C)OC(=O)C=O,109
O=C=C1CCC(=O)CO1,127

---

isomer,energy
C/C=C/C(C)CC(N)=O,0
C/C=C\C(C)CC(N)=O,5
C/C=C\[C@H](C)[C@H](N)C=O,102
C/C=C\C(C)C(=N)CO,106
C/C=C\[C@H](C)[C@@]1(N)CO1,163

---

isomer,energy
CC(C)(F)C(C)(C)S,0
CC(CS)C(C)(C)F,4
CC(C)(C)C(C)(F)S,9